Calculated reaction energies (gas phase, no zero-point energy; reactants and products apart; closed-shell steps only; from a machine-learned potential)

{
  "reactant": "CC/C=C(/NC=O)NC=S",
  "reactions_kcal_mol": [
    {
      "product": "CC/C=C(\\N=C\\S)NC=O",
      "reaction_energy": 9.4,
      "error": 0.7,
      "type": "[1,3] hydrogen shift"
    },
    {
      "product": "CC/C=C(/N=C\\[O-])[NH2+]C=S",
      "reaction_energy": 52.2,
      "error": 0.7,
      "type": "[1,3] hydrogen shift"
    },
    {
      "product": "CCC/C(=N/C=O)NC=S",
      "reaction_energy": -2.3,
      "error": 0.7,
      "type": "[1,3] hydrogen shift"
    },
    {
      "product": "CC/C=C1\\NC(S)N1C=O",
      "reaction_energy": 23.3,
      "error": 0.7
    },
    {
      "product": "CCC=C=NC=O.N=CS",
      "reaction_energy": 47.3,
      "error": 0.7
    }
  ]
}
{
  "reactant": "C1NC12OS2.CCOC(C)O",
  "reactions_kcal_mol": [
    {
      "product": "CC=O.CCOSC1(O)CN1",
      "reaction_energy": -23.0,
      "error": 0.8
    }
  ]
}
{
  "reactant": "CC1(C=S)NCC(O)=C(O)S1",
  "reactions_kcal_mol": [
    {
      "product": "C[C@@]12NC[C@@](O)(C(=O)S1)[C@H]2S",
      "reaction_energy": -32.9,
      "error": 0.8
    },
    {
      "product": "C=C(O)C(O)=S.CC(=N)C=S",
      "reaction_energy": 9.4,
      "error": 0.8,
      "type": "retro-[4+2] cycloaddition"
    },
    {
      "product": "CC1(C[S-])[NH+]=CC(O)=C(O)S1",
      "reaction_energy": 18.6,
      "error": 0.8,
      "type": "[1,4] hydrogen shift"
    },
    {
      "product": "C/C(C=S)=[NH+]\\C/C(O)=C(/[O-])S",
      "reaction_energy": 12.3,
      "error": 2.1
    }
  ]
}
{
  "reactant": "N=C1C=CCOC1=O",
  "reactions_kcal_mol": [
    {
      "product": "NC1=C=CCOC1=O",
      "reaction_energy": 41.2,
      "error": 0.6,
      "type": "[1,3] hydrogen shift"
    },
    {
      "product": "N=C(C=O)/C=C\\C=O",
      "reaction_energy": 23.6,
      "error": 0.6
    },
    {
      "product": "Nc1cccoc1=O",
      "reaction_energy": -12.5,
      "error": 0.6,
      "type": "[1,5] hydrogen shift"
    },
    {
      "product": "O=C1OCC2C=C1N2",
      "reaction_energy": 72.2,
      "error": 0.6,
      "type": "ring closure (ring of 4)"
    },
    {
      "product": "C=CCOC(=O)C#N",
      "reaction_energy": 12.4,
      "error": 0.6
    }
  ]
}
{
  "reactant": "Cl/N=C/OC1C=C1",
  "reactions_kcal_mol": [
    {
      "product": "O=CN(Cl)C1C=C1",
      "reaction_energy": -9.2,
      "error": 0.5,
      "type": "[3,3] sigmatropic shift"
    },
    {
      "product": "C1=CC1.O=C=NCl",
      "reaction_energy": 10.7,
      "error": 0.5
    }
  ]
}
{
  "reactant": "C#CC(S)(CC)ON",
  "reactions_kcal_mol": [
    {
      "product": "C=C=C(S)CC.N=O",
      "reaction_energy": 23.2,
      "error": 0.6
    },
    {
      "product": "CCC(=C=CS)ON",
      "reaction_energy": -2.3,
      "error": 0.6,
      "type": "[1,3] shift of a group"
    },
    {
      "product": "C=C1SC1(CC)ON",
      "reaction_energy": -11.8,
      "error": 0.6
    },
    {
      "product": "NOC1=C(S)CCC1",
      "reaction_energy": -32.6,
      "error": 0.6
    }
  ]
}